Loss of hydrogen fluoride, calculated (gas phase, electronic energies; products apart; closed-shell steps only; ±3 kJ/mol)

(reaction energy; kJ/mol)
CN[C@H](F)[C@@H](F)CO | C/N=C/C(F)CO.F | 59
CO[C@H](C)O[C@@](C)(O)F | COC(C)OC(C)=O.F | -5
C=C(CO)OC(C)(F)NC | C=C(CO)O/C(C)=N\C.F | 51
O=C(F)CC(F)[SiH3] | F.O=C=CC(F)[SiH3] | 123
C[C@H]1CC[C@@]1(F)C(C)(C)S | CC1=C(C(C)(C)S)CC1.F | 61
CO/C=C(\COF)SC | CO/C=C(\C=O)SC.F | -318